Computed reactant, transition state and product (electronic energies, gas phase; ±0.6 kcal/mol)

COC1CC=CSC1 → C=CC=S.C=COC (retro-[4+2] cycloaddition)

18
reactant, positions in Å
C -2.3 0.1 -0.1
O -1.2 -0.6 0.5
C -0.1 -0.7 -0.4
C 0.5 0.6 -0.9
C 1.2 1.4 0.2
C 1.6 0.9 1.3
S 1.5 -0.8 1.8
C 0.9 -1.6 0.3
H -3.1 -0.1 0.6
H -2.2 1.2 -0.2
H -2.6 -0.3 -1.0
H -0.5 -1.3 -1.3
H 1.2 0.4 -1.7
H -0.3 1.2 -1.4
H 1.3 2.4 -0.0
H 2.1 1.5 2.0
H 1.8 -1.7 -0.4
H 0.5 -2.5 0.6

18
transition state, 51.0 kcal/mol above the reactant
C -2.2 0.3 -0.2
O -1.3 -0.5 0.5
C -0.3 -1.1 -0.3
C 1.0 0.8 -1.0
C 1.0 1.4 0.2
C 1.5 0.8 1.3
S 2.3 -0.7 1.3
C 0.6 -1.9 0.2
H -2.9 0.6 0.6
H -1.7 1.2 -0.6
H -2.7 -0.3 -0.9
H -0.5 -1.0 -1.4
H 1.7 0.0 -1.2
H 0.5 1.3 -1.9
H 0.4 2.3 0.4
H 1.3 1.3 2.3
H 1.2 -2.5 -0.4
H 0.4 -2.3 1.2

18
product, +38.7 kcal/mol relative to the reactant
C -2.2 0.2 -0.0
O -1.1 -0.6 0.5
C -0.5 -1.4 -0.3
C 1.4 1.4 -1.1
C 1.0 1.7 0.2
C 1.3 0.9 1.3
S 2.5 -0.2 1.4
C 0.3 -2.4 0.0
H -2.5 0.8 0.8
H -1.8 0.8 -0.8
H -3.0 -0.4 -0.4
H -0.7 -1.2 -1.4
H 2.1 0.6 -1.2
H 1.1 2.0 -1.9
H 0.3 2.5 0.3
H 0.7 1.1 2.2
H 0.8 -3.0 -0.7
H 0.5 -2.6 1.1

Bond lengths, start to saddle to product (Å; atoms in order): C3–C4 1.52, 2.39, 3.52; S7–C8 1.81, 2.31, 3.39